Computed activation energies (gas phase, electronic energies; from a machine-learned potential)

NCOC[CH:1]1N[CH2:2]1>>NCOC/[CH:1]=[NH+]/[CH2-:2]
broken C1–C2
barrier 52.9 ± 0.6 kcal/mol

C1NC1C[O:3][CH2:2][NH2:1]>>C1NC1C[OH:3].[NH:1]=[CH2:2]
broken N1–H4, C2–O3; formed O3–H4
barrier 59.3 ± 0.5 kcal/mol

NCOC[CH:1]1[CH2:2][NH:3]1>>NCOC/[CH:1]=[CH:2]/[NH2:3]
broken C1–N3, C2–H4; formed N3–H4
barrier 65.2 ± 0.5 kcal/mol

NCOC[CH:1]1[CH2:2][NH:3]1>>NCOC[CH2:1][CH:2]=[NH:3]
broken C1–N3, C2–H4; formed C1–H4
barrier 67.0 ± 2.1 kcal/mol

NCOC[CH:1]1[CH2:2][NH:3]1>>NCOC/[CH:1]=[N:3]/[CH3:2]
broken C1–C2, N3–H4; formed C2–H4
barrier 71.9 ± 0.5 kcal/mol

C(OC[NH2:1])C1[CH2:2][NH:3]1>>C1OC[NH:1][CH2:2]C1[NH2:3]
broken N1–H4, C2–N3; formed N1–C2, N3–H4
barrier 77.9 ± 2.1 kcal/mol